Calculated reactions (electronic energies, gas phase; closed-shell steps only; machine-learned potential, ±0.6 kcal/mol)

Start: CC(=O)CN(N)C=N
1. C=C([O-])CN(N)C=[NH2+]; Ea = 52.9 kcal/mol
2. CC(=O)CN([NH3+])[C-]=N; Ea = 62.7 kcal/mol
3. CC(=O)/C=N/C=N.N; Ea = 70.6 kcal/mol
4. C/C(O)=C\N(N)C=N; Ea = 70.9 kcal/mol
5. C=C(O)CN(N)C=N; Ea = 74.9 kcal/mol
6. C.NN1C=NC(=O)C1; Ea = 83.1 kcal/mol
7. C.N=CN1CC(=O)N1; Ea = 96.8 kcal/mol

---

Start: CCCSC(F)CO
1. CCCS/C=C\O.F; Ea = 55.4 kcal/mol
2. CCCS/C=C/O.F; Ea = 56.7 kcal/mol
3. C=C(F)SCCC.O; Ea = 74.5 kcal/mol
4. CCCSCC(O)F; Ea = 78.9 kcal/mol
5. CCCF.OCC=S; Ea = 79.4 kcal/mol
6. C=O.CCCSCF; Ea = 101.2 kcal/mol

---

Start: NC1(O)N=CCO1
1. NC(=O)/N=C\CO; Ea = 28.8 kcal/mol
2. N=C(O)/N=C\CO; Ea = 39.7 kcal/mol
3. N.O=C1N=CCO1; Ea = 40.0 kcal/mol
4. Nc1ncco1.O; Ea = 51.9 kcal/mol
5. N=C1N=CCO1.O; Ea = 54.8 kcal/mol
6. NC1=NC(O)CO1; Ea = 55.2 kcal/mol